Calculated reactions, lowest barriers found (electronic energies, gas phase; products apart; closed-shell steps only; from a machine-learned potential, ±0.6 kcal/mol)

Reactant: C[C@@H](ON)[C@@](C)(O)F
Product: CC(=O)C(C)ON.F
Barrier: 46.2 kcal/mol
Reaction energy: +11.5 kcal/mol

Reactant: C[C@@H](ON)[C@@](C)(O)F
Product: C=C(O)C(C)ON.F
Barrier: 58.5 kcal/mol
Reaction energy: +23.9 kcal/mol

Reactant: C[C@@H](ON)[C@@](C)(O)F
Product: C/C(O)=C(/C)ON.F
Barrier: 60.5 kcal/mol
Reaction energy: +24.1 kcal/mol

Reactant: C[C@@H](ON)[C@@](C)(O)F
Product: C=CC(C)(O)F.NO
Barrier: 65.6 kcal/mol
Reaction energy: +21.9 kcal/mol

Reactant: C[C@@H](ON)[C@@](C)(O)F
Product: C=C(F)C(C)ON.O
Barrier: 81.2 kcal/mol
Reaction energy: +26.5 kcal/mol

Reactant: C[C@@H](ON)[C@@](C)(O)F
Product: C/C(F)=C(\C)ON.O
Barrier: 85.7 kcal/mol
Reaction energy: +27.1 kcal/mol